Isomers, calculated energies in kcal/mol (electronic energies, gas phase; best shapes found; from a machine-learned potential, ±0.7 kcal/mol)

C#C/C=C(Cl)\C=C(\C)C=O  0
C#CC1OC=C(C)C=C1Cl  2
C#CC1OC=C(Cl)C=C1C  3